Computed reactions and their energies (electronic energies, gas phase; reactants and products apart; closed-shell steps only; machine-learned potential)

# C[C@H](N)[C@]1([C@H](F)C#N)CO1

| product | reaction energy (kcal/mol) | kind |
|---|---|---|
| CC(N)/C(CO)=C(\F)C#N | -14 ± 1 |  |
| C[C@H](N)[C@H](C=O)[C@H](F)C#N | -20 ± 1 |  |
| CC(N)C(=O)CN=C=CF | +13 ± 1 |  |
| C[C@H](N)[C@@H](C=O)[C@H](F)C#N | -20 ± 1 |  |
| C/C(N)=C(\CO)C(F)C#N | -16 ± 1 |  |
| C[C@@]1(N)C(=N)[C@@H](F)[C@]12CO2 | +18 ± 1 |  |

# C/C(F)=C/N.C=C(C)PCC

| product | reaction energy (kcal/mol) | kind |
|---|---|---|
| CCPC(C)(C)C(C)(F)C=N | -24 ± 1 | addition |
| C=C(F)C(N)C(C)(C)PCC | -18 ± 1 | addition |
| CCPC(C)CN/C=C(/C)F | -15 ± 1 | addition |
| CCPC(C)(C)N/C=C(/C)F | -16 ± 1 | addition |
| C=C(C)P[C@H](C)[C@](C)(F)[CH-][NH3+] | +34 ± 1 | addition |

# CC(C)(C)N1C=NO1

| product | reaction energy (kcal/mol) | kind |
|---|---|---|
| CC(C)(C)/N=C/N=O | -20 ± 2 | ring opening |
| C1=NON1.C=C(C)C | +26 ± 1 |  |

# C[C@H](O)CC[C@]1(CN)CN1

| product | reaction energy (kcal/mol) | kind |
|---|---|---|
| C/N=C(\CN)CCC(C)O | -7 ± 1 |  |
| CCC(C)O.NCC1=NC1 | +29 ± 1 |  |